Loss of bromide: 5 computed examples (gas phase, no zero-point energy; relative to separate molecules; products in contact; closed-shell steps only; machine-learned potential)

(barrier, reaction energy; kcal/mol)
CC/C(=N/C(S)S)C(C)Br → C/C=C(\CC)[NH+]=C(S)S.[Br-]: 44.7 ± 0.8, -6.5 ± 0.8
CC/C(=N/C(S)S)C(C)Br → C/C=C(/CC)[NH+]=C(S)S.[Br-]: 59.1 ± 0.8, -7.7 ± 0.8
[N-]=[N+]=NCCBr → C1CN=[N+]=N1.[Br-]: 75.7 ± 2.0, +58.5 ± 2.1
NC1(C=O)CO1.OC(F)Br → O=CF.[Br-].[NH2+]=C(C=O)CO: -5.0 ± 0.7, -25.2 ± 0.7
CNC/N=C(/[SiH3])Br → C[NH+]1CN=C1[SiH3].[Br-]: 40.7 ± 0.5, +19.8 ± 0.6